Calculated reaction path (gas phase, electronic energies; from a machine-learned potential, ±0.7 kcal/mol)

CC/C(=C\C(C)O)OC(C)=S → CC(=O)S.CC=C=CC(C)O

25
reactant, positions in Å
C 2.13 1.32 -0.22
C 1.29 0.23 0.45
C -0.09 0.17 -0.10
C -0.66 -0.74 -0.89
C -0.01 -2.01 -1.39
C -0.01 -3.10 -0.34
O 1.34 -1.83 -1.79
O -0.87 1.31 0.20
C -1.51 1.37 1.37
C -2.22 2.68 1.49
S -1.54 0.18 2.49
H 3.10 1.39 0.26
H 2.28 1.10 -1.27
H 1.64 2.29 -0.14
H 1.76 -0.74 0.32
H 1.21 0.43 1.52
H -1.70 -0.58 -1.16
H -0.60 -2.36 -2.25
H 0.57 -2.79 0.53
H -1.03 -3.31 -0.01
H 0.43 -4.01 -0.75
H 1.36 -1.12 -2.44
H -3.00 2.73 0.73
H -1.52 3.49 1.30
H -2.66 2.78 2.47

25
transition state, 52.2 kcal/mol above the reactant
C 2.14 1.10 0.32
C 1.21 -0.00 0.79
C 0.12 -0.34 0.02
C -0.62 -0.93 -0.87
C -0.02 -1.86 -1.91
C -0.30 -3.31 -1.55
O 1.38 -1.73 -2.02
O -1.48 0.83 0.77
C -1.33 1.63 1.71
C -2.10 2.92 1.70
S -0.25 1.34 3.03
H 2.75 1.46 1.14
H 2.80 0.75 -0.47
H 1.56 1.94 -0.06
H 1.69 -0.87 1.24
H 0.65 0.45 1.82
H -1.69 -0.78 -0.86
H -0.50 -1.63 -2.87
H 0.20 -3.55 -0.61
H -1.37 -3.47 -1.43
H 0.08 -3.96 -2.33
H 1.58 -0.83 -2.31
H -2.86 2.89 0.92
H -1.41 3.74 1.52
H -2.55 3.08 2.68

25
product, 17.6 kcal/mol relative to the reactant
C 2.97 1.06 0.46
C 2.20 -0.22 0.68
C 1.16 -0.58 -0.02
C 0.13 -0.95 -0.74
C 0.26 -1.78 -1.99
C -0.59 -3.04 -1.90
O 1.59 -2.20 -2.24
O -2.39 0.77 0.72
C -2.19 1.67 1.50
C -3.26 2.61 1.98
S -0.58 2.03 2.18
H 2.91 1.70 1.34
H 4.03 0.84 0.29
H 2.58 1.61 -0.39
H 2.53 -0.86 1.49
H 0.04 1.03 1.53
H -0.86 -0.63 -0.45
H -0.10 -1.18 -2.83
H -0.27 -3.64 -1.05
H -1.64 -2.78 -1.77
H -0.49 -3.62 -2.81
H 2.18 -1.50 -1.95
H -4.21 2.34 1.53
H -3.00 3.63 1.72
H -3.33 2.55 3.07

Changing bonds at start, saddle and product (Å; atoms numbered as listed): C2–H16 1.09, 1.26, 2.64; C3–O8 1.41, 2.12, 3.87; S11–H16 2.92, 1.75, 1.34


CC(N)CSC(=O)C(=S)Br → C[C@@H]1CSC(=O)[C@@H](Br)SN1

18
reactant, positions in Å
C -0.36 2.18 0.17
C -0.68 0.70 0.04
N -2.00 0.42 -0.50
C 0.33 -0.01 -0.86
S 2.01 -0.06 -0.18
C 2.09 -1.57 0.72
O 3.06 -1.84 1.38
C 0.93 -2.53 0.63
S -0.30 -2.56 1.65
Br 1.19 -3.75 -0.80
H -0.39 2.67 -0.80
H 0.64 2.34 0.60
H -1.08 2.67 0.82
H -0.63 0.23 1.02
H -2.72 0.76 0.13
H -2.14 0.92 -1.38
H -0.00 -1.02 -1.08
H 0.43 0.51 -1.81

18
transition state, 39.7 kcal/mol above the reactant
C -1.23 2.02 -0.22
C -0.40 0.93 0.45
N -1.09 -0.37 0.27
C 0.99 0.87 -0.19
S 2.28 -0.18 0.51
C 1.89 -1.89 -0.01
O 2.81 -2.60 -0.31
C 0.45 -2.21 -0.06
S -0.51 -1.69 1.32
Br 0.10 -3.99 -0.69
H -1.34 1.82 -1.28
H -0.75 2.98 -0.10
H -2.23 2.08 0.23
H -0.31 1.12 1.52
H -2.10 -0.28 0.25
H -0.49 -1.06 -0.55
H 0.88 0.63 -1.25
H 1.42 1.87 -0.12

18
product, -5.1 kcal/mol relative to the reactant
C -1.22 2.15 0.15
C -0.39 0.93 0.50
N -1.21 -0.26 0.22
C 0.86 0.88 -0.37
S 2.26 -0.13 0.16
C 1.86 -1.86 -0.01
O 2.72 -2.66 0.25
C 0.43 -2.23 -0.40
S -0.71 -1.73 0.91
Br 0.30 -4.12 -0.75
H -1.49 2.15 -0.90
H -0.65 3.06 0.36
H -2.13 2.18 0.75
H -0.09 0.96 1.55
H -2.19 -0.11 0.40
H 0.12 -1.70 -1.30
H 0.58 0.64 -1.40
H 1.32 1.88 -0.39

Bond lengths, start to saddle to product (Å; atoms in order): N3–H16 1.01, 1.23, 2.48; N3–S9 4.05, 1.79, 1.70; C8–H16 5.04, 1.56, 1.09


NC1(/N=N/O)CCCO1 → N#N.NC1=CCCO1.O

18
reactant, positions in Å
N 1.87 0.18 0.89
C 0.55 0.03 0.36
N -0.03 -1.36 0.38
N 0.78 -2.22 0.71
O 0.22 -3.48 0.71
C 0.40 0.52 -1.08
C -1.06 0.96 -1.10
C -1.23 1.52 0.30
O -0.31 0.80 1.14
H 1.82 0.10 1.90
H 2.47 -0.57 0.56
H -0.71 -3.34 0.46
H 1.07 1.37 -1.20
H 0.64 -0.25 -1.81
H -1.71 0.11 -1.26
H -1.27 1.70 -1.87
H -2.24 1.38 0.70
H -0.98 2.58 0.35

18
transition state, 23.9 kcal/mol above the reactant
N 1.79 0.02 1.26
C 0.77 0.55 0.63
N -0.63 -1.58 0.51
N 0.31 -2.17 0.28
O 0.07 -3.84 -0.64
C 0.60 0.61 -0.85
C -0.87 1.04 -0.97
C -1.16 1.70 0.38
O -0.08 1.28 1.28
H 1.75 -0.01 2.26
H 2.24 -0.76 0.79
H -0.89 -3.89 -0.57
H 1.29 1.37 -1.22
H 0.82 -0.34 -1.32
H -1.49 0.17 -1.10
H -1.02 1.73 -1.79
H -2.08 1.36 0.84
H -1.12 2.79 0.36

18
product, -60.7 kcal/mol relative to the reactant
N 1.91 0.07 0.78
C 0.75 0.53 0.21
N -1.36 -2.10 1.98
N -0.36 -1.89 2.39
O 1.09 -2.48 -0.68
C 0.35 0.63 -1.07
C -1.04 1.21 -1.09
C -1.17 1.69 0.37
O -0.14 1.00 1.12
H 1.79 -0.13 1.76
H 2.32 -0.71 0.29
H 0.76 -3.18 -1.24
H 0.92 0.34 -1.93
H 0.55 -1.71 -0.89
H -1.82 0.48 -1.34
H -1.14 2.05 -1.77
H -2.12 1.45 0.83
H -0.99 2.76 0.45

Bond lengths, start to saddle to product (Å; atoms in order): C2–N3 1.51, 2.55, 3.81; N4–O5 1.38, 1.93, 3.44; C6–H14 1.09, 1.09, 2.35; O5–H14 4.12, 3.64, 0.96